Computed reactions and their energies (gas phase, electronic energies; products apart; closed-shell steps only; from a machine-learned potential)

CC1=C[C@H]2CO[Si@H:1](N2)C1=[O:2]>>CC1=CC2CO[Si:1](=C1[OH:2])N2
broken Si1–H3; formed O2–H3
energy change 43.5 ± 0.7 kcal/mol

C[C:1]1=C[C@@H]2CO[Si@@H:2]([NH:3]2)[C:4]1=O>>C/[CH:1]=C/C1CO[SiH:2]=[N:3]1.[O+]#[C-:4]
broken C1–C4, Si2–C4, N3–H5; formed C1–H5
energy change 48.2 ± 0.7 kcal/mol

CC1=C[C@@H]2[CH2:1]O[Si@H](C1=O)[NH:2]2>>CC1=C[C@@H]2[CH-:1]O[Si@H](C1=O)[NH2+:2]2
broken C1–H3; formed N2–H3
energy change 67.0 ± 2.1 kcal/mol

CC1=[CH:1][C@H]2N[Si@H](O[CH2:2]2)C1=[O:3]>>CC1=C([OH:3])[Si@@H]2N[C@@H]3[C@H:1]1[C@@H:2]3O2
broken C2–H4; formed C1–C2, O3–H4
energy change 16.2 ± 0.7 kcal/mol

C=CC[C:1](CO)([NH2:2])[O:3]C>>C=CC[C:1](CO)=[NH:2].C[OH:3]
broken C1–O3, N2–H4; formed O3–H4
energy change 14.0 ± 0.6 kcal/mol

COC(N)(C[CH:2]=[CH2:1])C[OH:3]>>CO[C@@]1(N)C[C@H:2]([CH3:1])[O:3]C1
broken O3–H4; formed C1–H4, C2–O3
energy change -9.5 ± 0.6 kcal/mol

C=C[CH2:1][C:2](CO)(OC)[NH2:3]>>C=C/[CH:1]=[C:2](\CO)OC.[NH3:3]
broken C1–H4, C2–N3; formed N3–H4
energy change 15.2 ± 0.6 kcal/mol

NC(CO)(C[CH:2]=[CH2:1])O[CH3:3]>>N[C@@]1(CO)C[C@H:2]([CH3:1])[CH2:3]O1
broken C3–H4; formed C1–H4, C2–C3
energy change -23.1 ± 0.6 kcal/mol